Calculated reaction energies (gas phase, electronic energies; closed-shell steps only; from a machine-learned potential, ±0.7 kcal/mol)

Start: COOSOC(=O)C(C)C

| product | reaction energy (kcal/mol) | kind |
|---|---|---|
| COOSO[C@@]1(O)C[C@@H]1C | 31.9 |  |